Calculated relative energies of isomers, kcal/mol (electronic energies, gas phase; best shapes found; from a machine-learned potential, ±0.6 kcal/mol)

isomer,energy
C/C=N\C1=C(Cl)C(=O)S1,0.0
C/C=N\C(=S)C(Cl)=C=O,5.0
CC1N=C(C(Cl)=C=O)S1,9.2
C=C/N=C(\S)C(Cl)=C=O,13.2
CC(N=C=S)OC#CCl,36.2

---

isomer,energy
C=NC(=O)CCC,0.0
CCCOCC#N,6.9
C1COC2(C1)CN2,20.7
CCCOC1=NC1,38.0

---

isomer,energy
CCSC(=N)C(C)Br,0.0
CCSC(=N)CCBr,1.1
CCS/C(N)=C(/C)Br,8.7

---

isomer,energy
BrCOC1=CCOC1,0.0
C=C=C(CO)OCBr,20.9
CC1=C(OCBr)CO1,25.1

---

isomer,energy
N=C(O)/C(=C\C(F)S)C(=O)O,0.0
N[C@H](C(=C=O)C(=O)O)[C@@H](F)S,7.1
O=C(O)[C@H]1[C@H]2N[C@]1(O)S[C@@H]2F,9.0
O=C(O)C1=C(O)N[C@H]1[C@@H](F)S,14.4
OC(O)=C1[C@H]2N[C@]1(O)S[C@@H]2F,40.8

---

isomer,energy
OCC(Cl)c1ccc(F)cc1,0.0
OCC(Cl)=C1C=CC(F)C=C1,29.7
FC1=C[C@H]2OC[C@@H](Cl)[C@@H]2C=C1,32.4